Lowest calculated barriers found (electronic energies, gas phase; reactants and products apart; closed-shell steps only)

Start: C=C=C(Br)NN=C
- C=C1CN=[NH+][C-]1Br: Ea = 71 ± 2 kJ/mol   energy change -78 ± 2 kJ/mol
- C#N.C=CC(=N)Br: Ea = 119 ± 2 kJ/mol   energy change -169 ± 2 kJ/mol
- Br.C=C=C=NN=C: Ea = 149 ± 3 kJ/mol   energy change +85 ± 3 kJ/mol


Start: [CH2+]/C=C\CC(C)(C)C
- C=CC(C)C[C+](C)C: Ea = 122 ± 1 kJ/mol   energy change -13 ± 1 kJ/mol
- C/C=C\C(C)[C+](C)C: Ea = 129 ± 2 kJ/mol   energy change -22 ± 1 kJ/mol
- C=CC(CC)[C+](C)C: Ea = 146 ± 1 kJ/mol   energy change -32 ± 1 kJ/mol


Start: CC=C=CNO.Cn1c(O)nc(=N)n1F
- C/C=C(\C=N/O)Nc1nc(O)n(C)n1.F: Ea = 9 ± 5 kJ/mol   energy change -421 ± 4 kJ/mol
- C/C=C(\C=N/O)C1(N)N=C(O)N(C)N1F: Ea = 120 ± 4 kJ/mol   energy change -197 ± 4 kJ/mol


Start: C/C=C/[SiH](C)CCC
- C.C=C/C=[SiH]\CCC: Ea = 401 ± 2 kJ/mol   energy change +197 ± 2 kJ/mol
- CC=C=[SiH]C.CCC: Ea = 416 ± 2 kJ/mol   energy change +239 ± 2 kJ/mol


Start: FN1CC1=S.N#CC/N=C1\C=NC1
- N=C(C/N=C1\C=NC1)SC1=CN1F: Ea = 150 ± 4 kJ/mol   energy change -2 ± 4 kJ/mol


Start: ClC1=CCCOPC1Br
- Br.ClC1=CCCOP=C1: Ea = 154 ± 9 kJ/mol   energy change +25 ± 3 kJ/mol
- ClC1=CCCO[PH](Br)=C1: Ea = 155 ± 3 kJ/mol   energy change -10 ± 3 kJ/mol
- Br.ClC1=CPOCC=C1: Ea = 175 ± 3 kJ/mol   energy change +64 ± 3 kJ/mol
- ClC1=CPOCCC1Br: Ea = 180 ± 9 kJ/mol   energy change -9 ± 3 kJ/mol
- OCC/C=C(/Cl)C(=P)Br: Ea = 253 ± 3 kJ/mol   energy change +106 ± 3 kJ/mol
- C=C/C=C(/Cl)C(Br)PO: Ea = 288 ± 3 kJ/mol   energy change +5 ± 3 kJ/mol
- BrC1=C=CCCOP1.Cl: Ea = 297 ± 3 kJ/mol   energy change +144 ± 3 kJ/mol